Loss of carbon monoxide: 4 computed examples (electronic energies, gas phase; products apart; closed-shell steps only; from a machine-learned potential, ±0.6 kcal/mol)

reaction energy, barrier in kcal/mol
N#CC(=O)C(Cl)=C=O>>N#CC(Cl)=C=O.[C-]#[O+]  4.4  83.9
COC(=O)CCCCl>>COCCCCl.[C-]#[O+]  26.9  109.0
COC(=O)CCC(Cl)P(C)C>>COCCC(Cl)P(C)C.[C-]#[O+]  26.9  109.4
CC(C)SC=O>>CC(C)S.[C-]#[O+]  7.0  60.7